Computed activation energies (gas phase, no zero-point energy; closed-shell steps only; from a machine-learned potential, ±0.6 kcal/mol)

CO[C@H](C[C@H](C)[OH:2])[SiH3:1] → CO[C@@H]1C[C@H](C)[O:2][SiH2:1]1.[H:3][H:4] (loss of hydrogen): broken Si1-H3, O2-H4; formed Si1-O2, H3-H4; Ea = 42.1 kcal/mol

CO[C@H:1](C[C@H](C)[OH:3])[SiH3:2] → CO[CH2:1]CC(C)[O:3][SiH3:2] (rearrangement): broken C1-Si2, O3-H4; formed C1-H4, Si2-O3; Ea = 61.9 kcal/mol

CO[C@H](C[C@H:2](C)[OH:3])[SiH3:1] → COC(C[CH2:2]C)[SiH2:1][OH:3] (rearrangement): broken Si1-H4, C2-O3; formed Si1-O3, C2-H4; Ea = 69.5 kcal/mol

CO[C@@H]([SiH3])C[C@H:1]([CH3:2])[OH:3] → COC([SiH3])C[CH:1]=[CH2:2].[OH2:3] (loss of water): broken C1-O3, C2-H4; formed O3-H4; Ea = 69.6 kcal/mol

CO[C@@H]([SiH3])[CH2:1][C@H:2](C)[OH:3] → COC([SiH3])/[CH:1]=[CH:2]/C.[OH2:3] (loss of water): broken C1-H4, C2-O3; formed O3-H4; Ea = 70.0 kcal/mol

C[C@@H]1COCO[C@H]1C(=[CH2:1])[NH2:2] → C[C@@H]1COCO[C@H]1C([CH3:1])=[NH:2] ([1,3] hydrogen shift): broken N2-H3; formed C1-H3; Ea = 65.8 kcal/mol